Calculated relative energies of isomers, kcal/mol (gas phase, electronic energies; best shapes found)

| isomer | energy |
|---|---|
| C=CCC(=O)N=[N+]=[N-] | 0.0 |
| O=C1CC2CN=NN12 | 6.5 ± 0.6 |
| C=CCc1nnno1 | 13.2 ± 0.6 |

| isomer | energy |
|---|---|
| COCC(C)C=O | 0.0 |
| COC/C(C)=C\O | 4.5 ± 0.3 |
| CC1(CO)COC1 | 10.8 ± 0.3 |

| isomer | energy |
|---|---|
| Nc1ccc(C2=CC=CC2)cc1 | 0.0 |
| Nc1ccc(C2C=CC=C2)cc1 | 5.8 ± 0.8 |
| NC1=CC2=C(C=C1)[C@@H]1CC=C[C@H]21 | 18.1 ± 0.8 |
| N=C1C=CC(C2C=CC=C2)=CC1 | 31.8 ± 0.8 |

| isomer | energy |
|---|---|
| CC(=O)NCC(=O)N=[N+]=[N-] | 0.0 |
| CC(=O)NCc1nnno1 | 15.1 ± 0.7 |
| CC(=O)/N=[N+]1/N=C([O-])CN1 | 36.6 ± 0.7 |